Computed reactions and their energies (gas phase, electronic energies; reactants and products apart)

reaction, reaction energy (kcal/mol)
NN.O=C[SiH2]Cl -> NN[SiH](Cl)C=O.[H][H] | -12.4 ± 0.4
C[SiH2]Cl.NN -> C[SiH2]NN.Cl | +13.7 ± 0.3
C[SiH2]Cl.NN -> C[SiH](Cl)NN.[H][H] | -11.5 ± 0.3
C[SiH2]Cl.NN -> C.NN[SiH2]Cl | -15.0 ± 0.3
C[Si](C)(C)[SiH2]Cl.NN -> C[SiH](C)C.NN[SiH2]Cl | -15.2 ± 0.6
C[Si](C)(C)[SiH2]Cl.NN -> C.C[Si](C)(NN)[SiH2]Cl | -14.6 ± 0.6
C[Si](C)(C)[SiH2]Cl.NN -> C[Si](C)(C)NN.[SiH3]Cl | -12.8 ± 0.6
C=C[SiH2]Cl.NN -> C=C[SiH](Cl)NN.[H][H] | -11.2 ± 0.4
C=C[SiH2]Cl.NN -> NNCC[SiH2]Cl | -22.6 ± 0.4
C=C[SiH2]Cl.NN -> CC[SiH](Cl)NN | -49.5 ± 0.4
N#CC[SiH2]Cl.[N-]=[N+]=N -> [N-]=[N+]=NC(=N)C[SiH2]Cl | -9.8 ± 0.6
N#CC[SiH2]Cl.[N-]=[N+]=N -> N#CC[SiH](N)Cl.N#N | -97.5 ± 0.6
N#CC[SiH2]Cl.[N-]=[N+]=N -> N#CCN[SiH2]Cl.N#N | -75.2 ± 0.6
N#CC[SiH2]Cl.[N-]=[N+]=N -> N#CCN(N=N)[SiH2]Cl | -14.5 ± 0.6
Br.CC[SiH2]Cl -> CC[SiH2]Br.Cl | +0.3 ± 0.4
Br.CC[SiH2]Cl -> CC[SiH](Cl)Br.[H][H] | -20.4 ± 0.3
Br.CC[SiH2]Cl -> CC.Cl[SiH2]Br | -22.5 ± 0.4
Br.CC[SiH2]Cl -> CBr.C[SiH2]Cl | +1.2 ± 0.4
Br.C#CC[SiH2]Cl -> C=C=C.Cl[SiH2]Br | -20.4 ± 0.4
Br.C#CC[SiH2]Cl -> C#CC[SiH](Cl)Br.[H][H] | -19.1 ± 0.4
Br.C#CC[SiH2]Cl -> C#CC[SiH2]Br.Cl | +1.2 ± 0.4
Br.C#CC[SiH2]Cl -> C=C(Br)C[SiH2]Cl | -31.3 ± 0.5
Br.C#CC[SiH2]Cl -> C=C(CBr)[SiH2]Cl | -30.3 ± 0.5
Br.Cl[SiH2]Cl -> Cl.Cl[SiH2]Br | +0.9 ± 0.3
Br.Cl[SiH2]Cl -> Cl[SiH](Cl)Br.[H][H] | -17.9 ± 0.3
Br.FC(F)(F)O[SiH2]Cl -> Cl[SiH2]Br.OC(F)(F)F | -1.2 ± 0.6
Br.FC(F)(F)O[SiH2]Cl -> FC(F)(F)O[SiH](Cl)Br.[H][H] | -19.2 ± 0.6
Br.FC(F)(F)O[SiH2]Cl -> FC(F)(F)Br.O[SiH2]Cl | +9.7 ± 0.6
Br.CS[SiH2]Cl -> CS.Cl[SiH2]Br | -6.8 ± 0.4
Br.CS[SiH2]Cl -> CS[SiH2]Br.Cl | +0.3 ± 0.4
Br.CS[SiH2]Cl -> CS[SiH](Cl)Br.[H][H] | -19.1 ± 0.3
Br.COC(=O)[SiH2]Cl -> COC(O)(Br)[SiH2]Cl | +1.8 ± 0.6
Br.COC(=O)[SiH2]Cl -> CO.O=C(Br)[SiH2]Cl | +10.9 ± 0.5
Br.COC(=O)[SiH2]Cl -> COC(=O)[SiH](Cl)Br.[H][H] | -18.2 ± 0.5
Br.COC(=O)[SiH2]Cl -> COC(=O)[SiH2]Br.Cl | +0.9 ± 0.5
Br.CC(=O)C[SiH2]Cl -> CC(=O)C[SiH](Cl)Br.[H][H] | -18.7 ± 0.5
Br.CC(=O)C[SiH2]Cl -> CC(C)=O.Cl[SiH2]Br | -20.9 ± 0.5